[1,4] shift of a group: 4 computed examples (gas phase, no zero-point energy; closed-shell steps only)

(barrier, reaction energy; kcal/mol)
[CH2+]C(C)=C1CCC1 | C=C1CCC[C+]1C | 33.4 ± 0.3 | -23.6 ± 0.3
CN=C=C(S)/C(C)=N\C | C/N=C(/C)[C-](C#N)[SH+]C | 49.4 ± 2.1 | 13.3 ± 0.7
CNCC1CCS1 | C[NH+]1CCC([S-])C1 | 56.8 ± 0.5 | 6.7 ± 0.5
CP1=NC=[NH+]C=1[O-] | C[NH+]1C=NP=C1[O-] | 80.1 ± 2.1 | 43.2 ± 0.5